Isomers, calculated energies in kJ/mol (gas phase, no zero-point energy; best shapes found; from a machine-learned potential, ±2 kJ/mol)

| isomer | energy |
|---|---|
| O=C=CC(=O)CF | 0 |
| O=C1CC(=O)C1F | 63 |
| O=C1C=C(CF)O1 | 75 |
| O=C=C/C(O)=C\F | 76 |
| O=C=C=C(O)CF | 82 |
| O=C/C=C1/OC1F | 138 |

| isomer | energy |
|---|---|
| C/C=C1\C=C(S)C=C1O | 0 |
| C[C@@H]1C2=CC(S)=C(O)[C@H]21 | 164 |
| C[C@@H]1C2=CC(=S)[C@@H](O)[C@@H]21 | 188 |
| C[C@@H]1C2=C1[C@H](O)C(S)=C2 | 272 |
| C[C@@H]1C2=C[C@@H](S)C(O)=C21 | 275 |

| isomer | energy |
|---|---|
| CCCC(=O)C(F)Cl | 0 |
| CC/C=C(\O)C(F)Cl | 34 |
| CC[C@@H]1[C@H](F)[C@@]1(O)Cl | 95 |

| isomer | energy |
|---|---|
| C#C/C=C(\Cl)CC=C | 0 |
| C=C1C=C=CCC1Cl | 22 |
| Cl[C@@]12C=C=CC[C@@H]1C2 | 63 |
| Cl[C@@]12C=C3C[C@H]3[C@@H]1C2 | 106 |

| isomer | energy |
|---|---|
| CCC1N=CC=CS1 | 0 |
| C=CC1N=CCCS1 | 38 |
| C=C/C=N/C(C)C=S | 88 |
| C[C@@H]1[C@@H]2SCC=CN12 | 89 |
| C[C@H]1[C@H]2[C@H]3CS[C@@H]1N23 | 102 |

| isomer | energy |
|---|---|
| CCCCP(C)CN | 0 |
| CCCCCPCN | 23 |
| C=P(C)(N)CCCC | 30 |